[1,2] hydrogen shift, calculated barrier (electronic energies, gas phase; closed-shell steps only; from a machine-learned potential)

(barrier; kJ/mol)
C[C@H]1C=NC[C@@H]1Cl → C[C@H]1[C]NC[C@@H]1Cl: 330 ± 2
C=C(C)C(C)CN1CC1 → C=C(C)C(C)C[NH+]1[CH-]C1: 280 ± 3
CN(C#CN)CC(O)O → CN([C]C=N)CC(O)O: 321 ± 3
C=C(CC)OC#CS → C=C(CC)[O+]=C=C[S-]: 188 ± 2
CP(/C=N/O)COC#CO → CP(/C=[NH+]/[O-])COC#CO: 238 ± 3
CO[C@](O)(F)[C@@]1(C)CCC=N1 → CO[C@](O)(F)[C@@]1(C)CC[C]N1: 339 ± 3
COC1=C(C)CSN1 → COC1=C(C)C[SH]=N1: 263 ± 2
C/C=[N+](/C)c1cp[bH-]o1 → C/C=[N+](/C)C1=C=[PH]=[BH-]O1: 276 ± 3
C=C(CC(C)OC)OC → C=C(CC(C)[OH+][CH2-])OC: 356 ± 2
OC#CSC#CC(Cl)=C=CO → O=C[C]SC#CC(Cl)=C=CO: 250 ± 3